Substituent effects on [R]CC[N+](C)(C)[O-] ([1,3] hydrogen shift), calculated (gas phase, electronic energies; closed-shell steps only; lowest routes found; ±0.6 kcal/mol)

R = dimethylphosphino: CP(C)CC[N+](C)(C)[O-] → CP(C)C[CH-][N+](C)(C)O

| R | barrier (kcal/mol) | reaction energy (kcal/mol) |
|---|---|---|
| cyano | 41 | +34 |
| methoxy | 42 | +34 |
| dimethylphosphino | 44 | +37 |
| difluoromethyl | 45 | +37 |
| tert-butyl | 45 | +40 |
| propargyl | 45 | +39 |
| methyl | 45 | +40 |
| trifluoromethyl | 45 | +39 |
| methylsulfinyl | 45 | +38 |
| isopropyl | 45 | +40 |
| isopropenyl | 45 | +37 |
| H | 45 | +40 |
| 4-chlorophenyl | 45 | +38 |
| aminomethyl | 45 | +40 |
| ethyl | 45 | +40 |
| chloro | 46 | +40 |
| amino | 46 | +41 |
| acetyl | 46 | +41 |
| methoxymethyl | 47 | +40 |
| 2-hydroxyethyl | 51 | +46 |
| dihydroxyboryl | 55 | +49 |